Lowest calculated barriers found (gas phase, no zero-point energy; relative to separate molecules; from a machine-learned potential, ±0.7 kcal/mol)

**C=NC(=S)OC.N=C(O)O**

| product | reaction energy (kcal/mol) | barrier (kcal/mol) | kind |
|---|---|---|---|
| COC(=S)NCNC(=O)O | -50.6 | 11.5 | addition |
| C=NC(S)(NC(=O)O)OC | -18.1 | 24.9 | addition |
| COC1=NCC(O)(O)NS1 | -12.5 | 41.8 | [4+2] cycloaddition |

**C=C/C(C)=C(F)\C=C(\C)CC**

| product | reaction energy (kcal/mol) | barrier (kcal/mol) | kind |
|---|---|---|---|
| CCC1(C)C=C(F)C(C)=CC1 | -17.2 | 33.5 | ring closure (ring of 6) |